Computed reactant, transition state and product (gas phase, no zero-point energy; from a machine-learned potential, ±0.7 kcal/mol)

NC1CC2=C(C=N1)CCS2 → C=C1SCC/C1=C/N=C/N (ring opening)

20
reactant, positions in Å
N 3.1 -0.3 -1.1
C 1.8 -0.5 -0.5
C 0.8 0.4 -1.3
C -0.5 0.3 -0.6
C -0.6 -0.0 0.7
C 0.7 -0.1 1.4
N 1.8 -0.3 0.9
C -2.0 0.1 1.3
C -2.9 0.0 0.1
S -2.0 0.7 -1.4
H 3.5 0.6 -0.9
H 3.8 -1.0 -0.6
H 1.5 -1.6 -0.7
H 0.8 0.1 -2.3
H 1.2 1.4 -1.3
H 0.6 -0.1 2.5
H -2.1 1.1 1.8
H -2.2 -0.6 2.0
H -3.8 0.6 0.2
H -3.2 -1.0 -0.1

20
transition state, 40.9 kcal/mol above the reactant
N 3.3 0.3 -0.7
C 2.2 -0.3 -0.2
C 0.5 -0.2 -1.6
C -0.6 0.0 -0.8
C -0.6 -0.3 0.6
C 0.5 -0.2 1.4
N 1.8 0.1 1.0
C -2.0 0.0 1.2
C -3.0 0.3 0.1
S -2.0 1.0 -1.3
H 3.6 1.1 -0.2
H 4.1 -0.3 -1.0
H 2.1 -1.4 -0.4
H 0.8 -1.2 -1.8
H 0.6 0.4 -2.5
H 0.3 -0.0 2.4
H -1.9 0.9 1.9
H -2.4 -0.8 1.8
H -3.7 1.0 0.4
H -3.4 -0.6 -0.3

20
product, 11.1 kcal/mol relative to the reactant
N 3.6 -1.7 0.1
C 2.4 -1.4 0.6
C 0.4 1.7 -1.6
C -0.6 1.2 -0.9
C -0.7 0.3 0.2
C 0.3 -0.5 0.6
N 1.6 -0.6 0.1
C -2.0 0.3 0.9
C -3.0 0.5 -0.2
S -2.3 1.7 -1.3
H 3.9 -1.1 -0.7
H 4.3 -2.1 0.7
H 2.1 -2.0 1.5
H 1.4 1.4 -1.3
H 0.3 2.4 -2.4
H 0.1 -1.2 1.5
H -2.1 1.2 1.6
H -2.2 -0.6 1.5
H -4.0 0.9 0.1
H -3.2 -0.5 -0.8

Bond lengths, start to saddle to product (Å; atoms in order): C2-C3 1.52, 2.21, 4.29


CC1=CCCCC(O)C1=C=S → CC1=C2C(=S)[C@@H]1CCC[C@@H]2O (ring closure (ring of 4))

23
reactant, positions in Å
C 1.2 2.2 1.3
C 0.6 1.2 0.3
C 1.2 0.9 -0.8
C 0.6 -0.1 -1.9
C 0.4 -1.5 -1.5
C -0.9 -1.7 -0.6
C -0.8 -1.0 0.8
O -1.9 -1.3 1.6
C -0.7 0.5 0.8
C -1.6 1.2 1.3
S -2.8 2.1 1.8
H 2.1 2.6 0.9
H 1.4 1.7 2.3
H 0.5 3.0 1.4
H 2.1 1.3 -1.0
H 1.4 -0.1 -2.7
H -0.3 0.4 -2.3
H 1.2 -1.9 -0.9
H 0.2 -2.1 -2.4
H -1.1 -2.7 -0.4
H -1.7 -1.2 -1.1
H 0.2 -1.4 1.3
H -2.1 -2.3 1.5

23
transition state, 41.9 kcal/mol above the reactant
C 1.9 1.3 1.4
C 0.8 1.0 0.5
C 0.5 1.4 -0.8
C 0.1 0.3 -1.8
C 0.1 -1.2 -1.3
C -1.0 -1.6 -0.3
C -0.8 -1.0 1.1
O -1.9 -1.2 1.9
C -0.5 0.4 0.9
C -1.2 1.3 0.1
S -2.5 2.2 -0.2
H 2.8 1.5 0.8
H 2.1 0.5 2.1
H 1.7 2.2 2.0
H 1.0 2.3 -1.3
H 0.9 0.3 -2.6
H -0.8 0.5 -2.3
H 1.1 -1.4 -0.9
H 0.0 -1.8 -2.2
H -1.0 -2.7 -0.3
H -2.0 -1.2 -0.6
H 0.1 -1.5 1.6
H -2.2 -2.1 1.9

23
product, 21.6 kcal/mol relative to the reactant
C 2.1 0.8 1.1
C 0.7 1.0 0.6
C 0.1 1.6 -0.7
C 0.2 0.5 -1.7
C 0.2 -1.0 -1.2
C -1.0 -1.4 -0.3
C -0.9 -0.9 1.2
O -2.1 -1.1 1.9
C -0.6 0.5 1.0
C -1.2 1.4 -0.0
S -2.7 2.0 -0.3
H 2.7 0.5 0.3
H 2.1 0.1 2.0
H 2.5 1.8 1.4
H 0.4 2.6 -1.1
H 1.2 0.6 -2.3
H -0.6 0.6 -2.5
H 1.1 -1.2 -0.7
H 0.2 -1.6 -2.1
H -1.0 -2.5 -0.2
H -1.9 -1.1 -0.7
H -0.0 -1.4 1.7
H -2.3 -2.0 1.9

Changing bonds at start, saddle and product (Å; atoms numbered as listed): C3-C10 3.54, 2.00, 1.53


CSC1=CC(=O)OC1=O.[Br-] → CBr.O=C1C=C([S-])C(=O)O1 (substitution at carbon)

14
reactant, positions in Å
O 0.4 -1.6 -1.3
C 0.7 -0.4 -1.0
O 1.4 0.4 -1.8
C 1.7 1.5 -1.1
O 2.4 2.4 -1.6
C 1.2 1.4 0.3
C 0.5 0.3 0.3
S -0.3 -0.4 1.7
C -1.6 -1.5 1.0
H 1.3 2.2 1.0
H -1.1 -2.4 0.6
H -2.1 -0.9 0.3
H -2.2 -1.7 1.9
Br -2.1 1.1 -1.3

14
transition state, 58.5 kcal/mol above the reactant
O -1.1 -0.3 -1.7
C -0.3 0.5 -1.2
O 0.6 1.2 -2.0
C 1.3 2.0 -1.1
O 2.2 2.7 -1.6
C 0.9 1.7 0.2
C -0.1 0.8 0.3
S -1.0 0.2 1.6
C -1.3 -2.3 0.9
H 1.4 2.2 1.1
H -0.8 -3.2 0.9
H -1.5 -1.9 -0.1
H -2.0 -2.1 1.6
Br 1.4 -2.2 0.8

14
product, 5.6 kcal/mol relative to the reactant
O -0.7 -0.4 -1.5
C -0.3 0.6 -1.0
O 0.4 1.6 -1.8
C 0.6 2.6 -0.9
O 1.2 3.6 -1.3
C 0.1 2.3 0.4
C -0.5 1.1 0.4
S -1.2 0.2 1.6
C -0.1 -2.9 0.6
H 0.2 3.0 1.2
H -0.9 -3.1 1.3
H -0.5 -2.4 -0.3
H 0.7 -2.3 1.0
Br 0.7 -4.6 0.0

Bond lengths, start to saddle to product (Å; atoms in order): S8-C9 1.81, 2.58, 3.41; C9-Br14 3.54, 2.67, 1.96